Calculated reaction path (gas phase, electronic energies; machine-learned potential, ±1.4 kJ/mol)

C=CC(CO)=C(C)C → C=C(C)/C(=C\C)CO ([1,5] hydrogen shift)

20
reactant, positions in Å
C -0.1 -1.8 1.9
C -0.7 -1.4 0.8
C -0.5 -0.1 0.1
C -1.8 0.5 -0.4
O -2.4 -0.2 -1.5
C 0.7 0.4 -0.2
C 0.9 1.7 -0.9
C 2.0 -0.2 0.1
H 0.6 -1.2 2.4
H -0.4 -2.7 2.3
H -1.5 -2.0 0.3
H -2.6 0.4 0.4
H -1.7 1.6 -0.6
H -1.7 -0.3 -2.2
H -0.1 2.3 -1.2
H 1.5 1.6 -1.9
H 1.4 2.4 -0.3
H 2.4 0.2 1.0
H 2.7 -0.1 -0.7
H 1.8 -1.3 0.3

20
transition state, 157 kJ/mol above the reactant
C 0.4 -1.9 1.4
C -0.7 -1.1 0.9
C -0.6 0.1 0.3
C -1.9 0.8 -0.2
O -2.4 0.1 -1.3
C 0.7 0.5 -0.1
C 0.8 1.5 -1.3
C 1.9 -0.1 0.3
H 1.0 -1.5 2.2
H 0.2 -3.0 1.5
H -1.7 -1.6 0.8
H -2.6 0.7 0.6
H -1.7 1.8 -0.4
H -1.7 -0.1 -1.9
H -0.2 1.6 -1.9
H 1.5 1.1 -2.0
H 1.1 2.5 -1.0
H 2.1 -0.0 1.4
H 2.7 0.1 -0.3
H 1.4 -1.4 0.5

20
product, -9 kJ/mol relative to the reactant
C 0.4 -2.2 1.1
C -0.6 -1.0 0.9
C -0.4 0.1 0.3
C -1.6 1.1 0.2
O -2.3 1.0 -1.1
C 0.8 0.5 -0.3
C 0.8 1.0 -1.8
C 2.0 0.6 0.4
H 0.7 -2.2 2.1
H -0.1 -3.1 0.8
H -1.6 -1.2 1.4
H -2.3 0.8 1.0
H -1.3 2.1 0.3
H -2.5 0.1 -1.2
H 0.4 0.2 -2.4
H 1.7 1.3 -2.1
H 0.0 1.8 -1.9
H 2.0 0.3 1.4
H 2.9 0.9 -0.1
H 1.3 -2.0 0.5

Bond lengths, start to saddle to product (Å; atoms in order): C8–H20 1.09, 1.42, 2.67; C1–H20 2.56, 1.40, 1.09